Calculated reaction energies (gas phase, electronic energies; products apart, ions in contact; closed-shell steps only; from a machine-learned potential)

reactant: C[C@:1]1([Br:2])O[CH:3]=C2[CH2:4][C@@:5]21C
product: C[C:1]1=[C:5](C)C(=[CH2:4])[CH:3]([Br:2])O1
bonds: broken C1-Br2, C4-C5; formed Br2-C3
reaction energy: -54 ± 1 kcal/mol

reactant: C[C@:1]1([Br:2])OC=C2[CH2:3][C@@:4]21C
product: C[C:1]1=[C:4](C)C(=[CH2:3])C=[O+]1.[Br-:2]
bonds: broken C1-Br2, C3-C4
reaction energy: -11 ± 3 kcal/mol

reactant: C[C@]12CC1=CO[C@:2]2([CH3:1])[Br:3]
product: CC12CC1=CO[C:2]2=[CH2:1].[BrH:3]
bonds: broken C1-H4, C2-Br3; formed Br3-H4
reaction energy: 19 ± 1 kcal/mol

reactant: C[C@]1(Br)OC=[C:1]2C[C@:2]12[CH3:3]
product: CC1(Br)OC=[CH:1]C[C:2]1=[CH2:3]
bonds: broken C1-C2, C3-H4; formed C1-H4
reaction energy: -49 ± 1 kcal/mol


reactant: CP(C)[CH:3]([CH:2]=[CH2:1])[O:4][CH2:5]/[CH:6]=[CH:7]\c1ccco1
product: CP(C)[C:3]([CH2:2][CH2:1][CH:7](c1ccco1)[CH:6]=[CH2:5])=[O:4]
bonds: broken C3-H8, O4-C5, C6-H9; formed C1-C7, C2-H9, C6-H8
reaction energy: -22 ± 1 kcal/mol


reactant: C=CC(OC/C=C\C([NH2:1])=[O:2])S(C)=O
product: C=CC(OC/C=C\C(=[NH:1])[OH:2])S(C)=O
bonds: broken N1-H3; formed O2-H3
reaction energy: 13 ± 1 kcal/mol

reactant: C=CC(OC/C=C\C(N)=O)S([CH3:1])=[O:2]
product: C=CC(OC/C=C\C(N)=O)[S+]([CH2-:1])[OH:2]
bonds: broken C1-H3; formed O2-H3
reaction energy: 29 ± 1 kcal/mol

reactant: C=C[CH:1](S(C)=[O:4])[O:2][CH2:3]/C=C\C(N)=O
product: C=C[CH-:1][S+](C)[OH:4].NC(=O)/C=C\[CH:3]=[O:2]
bonds: broken C1-O2, C3-H5; formed O4-H5
reaction energy: 28 ± 1 kcal/mol


reactant: C=C=C(C)[C:1]1([OH:2])C[NH:3]1
product: C=C=C(C)[C:1](C[NH2:3])=[O:2]
bonds: broken C1-N3, O2-H4; formed N3-H4
reaction energy: -25 ± 1 kcal/mol

reactant: C=[C:1]=C(C)[C:2]1(O)C[NH:3]1
product: C=[C:1]1C(C)=[C:2](O)C[NH:3]1
bonds: broken C2-N3; formed C1-N3
reaction energy: -44 ± 1 kcal/mol

reactant: C[C:2](=C=[CH2:1])[C:3]1([OH:4])CN1
product: C1N[C:3]1=[O:4].C[C:2]#C[CH3:1]
bonds: broken C2-C3, O4-H5; formed C1-H5
reaction energy: 18 ± 1 kcal/mol

reactant: C=C=C(C)[C:1]1([OH:2])C[NH:3]1
product: C=C=C(C)[C:1]1=[N:3]C1.[OH2:2]
bonds: broken C1-O2, N3-H4; formed O2-H4
reaction energy: 18 ± 1 kcal/mol

reactant: C=C=C(C)[C:1]1(O)[CH2:2][NH:3]1
product: C=C=C(C)/[C:1](O)=[N:3]\[CH3:2]
bonds: broken C1-C2, N3-H4; formed C2-H4
reaction energy: -20 ± 1 kcal/mol


reactant: C[C@H:1]([OH:2])[O:3]C([C@H](O)ON)=[S:4]
product: C[CH:1]=[O:2].NOC(O)C(=[O:3])[SH:4]
bonds: broken C1-O3, O2-H5; formed S4-H5
reaction energy: 13 ± 1 kcal/mol

reactant: C[C@H:1](O)[O:2]C([C@H](O)ON)=[S:3]
product: C[C@H:1](O)[S:3]C([C@H](O)ON)=[O:2]
bonds: broken C1-O2; formed C1-S3
reaction energy: -3 ± 1 kcal/mol

reactant: NO[C@@H](O)C([O:3][C@@H:2](O)[CH3:1])=[S:4]
product: NOC(O)C(=[O:3])[SH:4].O[CH:2]=[CH2:1]
bonds: broken C1-H5, C2-O3; formed S4-H5
reaction energy: 22 ± 1 kcal/mol

reactant: C[C@H](O)OC(=[S:1])[C@H:2](O)[O:3][NH2:4]
product: CC(O)O/C([SH:1])=[CH:2]/O.[O:3]=[NH:4]
bonds: broken C2-O3, N4-H5; formed S1-H5
reaction energy: 45 ± 1 kcal/mol

reactant: C[C@H](O)OC(=S)[C@H:1]([OH:2])[O:3]N
product: CC(O)OC(=S)[CH:1]=[O:2].N[OH:3]
bonds: broken C1-O3, O2-H4; formed O3-H4
reaction energy: 20 ± 1 kcal/mol


reactant: ClC1=[C:1](Cl)CC[CH2:3][O:2]1
product: ClC([C:1]1(Cl)CC[CH2:3]1)=[O:2]
bonds: broken O2-C3; formed C1-C3
reaction energy: -3 ± 1 kcal/mol

reactant: ClC1=[C:1](Cl)C[CH2:4][CH2:3][O:2]1
product: ClC([CH:1](Cl)C[CH:4]=[CH2:3])=[O:2]
bonds: broken O2-C3, C4-H5; formed C1-H5
reaction energy: -4 ± 1 kcal/mol

reactant: Cl[C:1]1=[C:2](Cl)O[CH2:3]CC1
product: Cl[C@@:1]12CC[C@@H:3]1O[C@@H:2]2Cl
bonds: broken C3-H4; formed C1-C3, C2-H4
reaction energy: 23 ± 1 kcal/mol

reactant: ClC1=[C:2]([Cl:1])[CH2:3]CCO1
product: ClC1=[C:2]=[CH:3]CCO1.[ClH:1]
bonds: broken Cl1-C2, C3-H4; formed Cl1-H4
reaction energy: 57 ± 1 kcal/mol

reactant: ClC1=[C:2]([Cl:1])[CH2:4][CH2:3]CO1
product: ClC1=[C:2]([CH2:4][Cl:1])[CH2:3]CO1
bonds: broken Cl1-C2, C3-C4; formed Cl1-C4, C2-C3
reaction energy: 1 ± 1 kcal/mol